[1,3] hydrogen shift: 15 computed examples (gas phase, electronic energies; closed-shell steps only)

(barrier, reaction energy; kcal/mol)
C[C@@H]1CN[C@@H](S)NN1C>>C[C@@H]1C[NH2+][C@@H]([S-])NN1C  37.8 ± 0.6  16.4 ± 0.6
CC(C)C(=O)NC=O>>CC(C)/C(O)=N\C=O  42.8 ± 0.6  13.9 ± 0.6
C=C(NO)N(CO)C(N)CO>>C/C(=N/O)N(CO)C(N)CO  45.2 ± 0.8  -15.3 ± 0.8
C=C(O)C(=O)PCCl>>C=C(O)/C(O)=P\CCl  48.7 ± 0.6  12.6 ± 0.6
C=C(S)/C(Cl)=C/CCC>>CCC/C=C(\Cl)C(C)=S  52.8 ± 0.6  -5.4 ± 0.6
OC(=C=S)CF>>O/C(C=S)=C\F  53.0 ± 0.4  -11.9 ± 0.4
CC(C)/C(O)=C\O>>CC(C)C(=O)CO  56.0 ± 0.3  -15.2 ± 0.3
C=C(N)C1=C=C(C)PCC1=C>>C=C1CPC(C)=C=C1C(C)=N  64.1 ± 0.8  -3.9 ± 0.8
C=C(NCC)C(Cl)Cl>>C=C([NH2+]CC)[C-](Cl)Cl  64.8 ± 0.6  50.7 ± 0.6
C=C([O-])C(F)F>>CC([O-])=C(F)F  65.5 ± 0.4  14.2 ± 0.5
C/C=C(/N)[SiH3]>>CCC(N)=[SiH2]  65.9 ± 0.4  18.5 ± 0.4
CCCC(/C=C/O)C(C)=O>>C=C(O)C(/C=C/O)CCC  69.0 ± 0.4  12.5 ± 0.4
CC(=O)[C@@H](C)[C@@H]1O[C@]1(N)O>>C/C(O)=C(/C)[C@@H]1O[C@]1(N)O  72.0 ± 0.7  9.9 ± 0.7
CC1(O)CC=C1NN>>CC1(O)CC/C1=N/N  76.0 ± 0.6  -10.1 ± 0.6
CC/C=C(\F)OC(=O)CC>>C/C=C(/O)O/C(F)=C/CC  78.5 ± 0.7  25.7 ± 0.7